Isomers by computed energy, kcal/mol (gas phase, no zero-point energy; best shapes found; machine-learned potential, ±0.6 kcal/mol)

isomer,energy
CC(C)=CC(=O)Cl,0.0
C=C(C)/C=C(/O)Cl,21.2
CC(C)=C=C(O)Cl,36.7
CC(C)(Cl)C#CO,43.8

isomer,energy
C/C=C1\[C@](C)(F)[C@@]1(Cl)C(=O)S,0.0
C/C=C1\[C@](C)(F)[C@@]1(Cl)C(O)=S,4.0
CC#CC(C)(F)/C(Cl)=C(/O)S,9.7
C=C=C1[C@](Cl)([C@@H](O)S)[C@@]1(C)F,30.8
C=C=C1[C@](C)(F)[C@]1(Cl)[C@H](O)S,31.2

isomer,energy
CC#Cc1ncccn1,0.0
C=C=C=C1N=CC=CN1,29.9
CC#CC1=N[C]CC=N1,72.6
CC1=C=C2N=CC1C=N2,73.7

isomer,energy
O/C=C\C(=S)C1CS1,0.0
O=C/C=C(\S)C1CS1,4.4
O=CCC(=S)C1CS1,5.6
O=CC/C(S)=C\C=S,7.4
O=C=C/C(S)=C\CS,9.6
OC=C=C(S)C1CS1,31.3

isomer,energy
O=C=C1C=C(F)NC1=O,0.0
O=C=C/C=C(/F)N=C=O,11.2
O=C=C1C=C(F)N=CO1,36.3
O=C=C=C/C(F)=N\C=O,41.1
O=C1OC=NC2(F)C=C12,52.2

isomer,energy
CP1CCS[Si]1(C)N=C=S,0.0
CP1CCS[Si]1(C)SC#N,14.8
[C-]#[N+][Si]1(C)SSCCP1C,23.0
CP1CC[S+]1[Si](C)([S-])C#N,31.3
C=CP(C)[Si](C)(S)SC#N,32.9